Addition, calculated reaction energy and barrier (electronic energies, gas phase; relative to separate molecules; closed-shell steps only; ±3 kJ/mol)

reaction energy, barrier in kJ/mol
BO.C#CCC1CN1>>OB/C=C/CC1CN1  -206  68
C=C/C=C/NO.OC#CS>>CC(/C=C/NO)C(O)=C=S  -162  69
CC#CNCS.F/C(Cl)=C1/CP1>>CC(=C=NCS)[C@](F)(Cl)[C@H]1CP1  -206  116
CC1C(S)=C1Cl.O=C1C=C1Br>>CC1=C(S)[C@]1(Cl)[C@]1(O)C=C1Br  -99  118
C=CN(N)CCl.FC1=CP1>>CC(N(N)CCl)P1C=C1F  -104  135
C/N=C(\Cl)C#N.N/C=N/C=O>>N#C/C(Cl)=N/CC(N)/N=C\O  -36  148
C#N.C=CCC1CN1>>C=NC/C=C\C1CN1  0  184
CCC=C=N.N#CC(N)NO>>CCCC(=N)N=C=C(N)NO  -14  210
C#N.c1csc(C2CN2)c1>>N#C[C@]1([C@@H]2CN2)C=CCS1  -20  210
C=CO.FC(F)(F)OC1CN1>>C[C@H](O)N1C[C@@H]1OC(F)(F)F  -99  223
C1CN1.C=CC=C>>C/C=C/CN1CC1  -79  248
C=CC(=C)C.OC1CN1>>C/C=C(/C)C[C@H]1N[C@@H]1O  -99  268
O=CC1CN1.c1ccncc1>>O=C[C@H]1CN1[C@H]1C=CN=CC1  57  269
N#CCC1CN1.c1c[nH]cn1>>N#C[C@@H]([C@H]1C=NCN1)[C@@H]1CN1  23  272
COC(=O)C1CN1.P>>CO[C@H](OP)[C@H]1CN1  8  284